Lowest calculated barriers found (electronic energies, gas phase; reactants and products apart; closed-shell steps only)

CP/C=C(/O)F.OCCCO
1. CPCC(=O)F.OCCCO; ΔE = -98 ± 3 kJ/mol, activation energy 137 ± 3 kJ/mol  (hydrogen shift, carried by another molecule)

* * *

C/C=C/C(=C\S)CC
1. CC/C=C(\C=S)CC; ΔE = -1 ± 2 kJ/mol, activation energy 113 ± 2 kJ/mol  ([1,5] hydrogen shift)
2. CCC1=CC(C)SC1; ΔE = -67 ± 2 kJ/mol, activation energy 190 ± 2 kJ/mol
3. CC/C=C(/C=S)CC; ΔE = +6 ± 2 kJ/mol, activation energy 208 ± 2 kJ/mol  ([1,5] hydrogen shift)

* * *

CCC[C@H](S)[C@H](C)F
1. C=CC(S)CCC.F; ΔE = +71 ± 2 kJ/mol, activation energy 250 ± 2 kJ/mol  (loss of hydrogen fluoride)
2. C/C=C(/S)CCC.F; ΔE = +56 ± 2 kJ/mol, activation energy 257 ± 2 kJ/mol  (loss of hydrogen fluoride)

* * *

CCC1=C(N)SN1N
1. CC/C(=N\N)C(N)=S; ΔE = -176 ± 2 kJ/mol, activation energy 19 ± 2 kJ/mol  (ring opening)

* * *

O[C@H]([SiH3])[C@@]1(S)NCO1
1. NCOC(=S)C(O)[SiH3]; ΔE = -103 ± 2 kJ/mol, activation energy 122 ± 2 kJ/mol
2. OCNC(=S)C(O)[SiH3]; ΔE = -134 ± 2 kJ/mol, activation energy 139 ± 2 kJ/mol
3. C=O.N=C(S)C(O)[SiH3]; ΔE = +9 ± 2 kJ/mol, activation energy 141 ± 2 kJ/mol  (retro-[2+2] cycloaddition)
4. C=N.O=C(S)C(O)[SiH3]; ΔE = -27 ± 2 kJ/mol, activation energy 148 ± 2 kJ/mol  (retro-[2+2] cycloaddition)

* * *

C=C(C)C(C)=C=C(C)O
1. CC(=O)C1=C(C)C1(C)C; ΔE = +27 ± 2 kJ/mol, activation energy 175 ± 2 kJ/mol
2. C=C(O)/C=C(/C)C(=C)C; ΔE = -46 ± 2 kJ/mol, activation energy 270 ± 2 kJ/mol  ([1,3] hydrogen shift)
3. C=CC.CC#CC(C)=O; ΔE = +75 ± 2 kJ/mol, activation energy 300 ± 2 kJ/mol  (loss of propene)
4. C=C=C.CC#CC(C)O; ΔE = +187 ± 2 kJ/mol, activation energy 325 ± 2 kJ/mol
5. C.C=C(C)C#CC(C)=O; ΔE = +51 ± 2 kJ/mol, activation energy 348 ± 2 kJ/mol  (loss of methane)

* * *

C#CN(C=C)CCSC
1. CSCC[N+]1=CCC=[C-]1; ΔE = +34 ± 3 kJ/mol, activation energy 164 ± 3 kJ/mol  (ring closure (ring of 5))
2. C#C/N=C/C.C=CSC; ΔE = +55 ± 3 kJ/mol, activation energy 226 ± 3 kJ/mol
3. C#C/N=C\C.C=CSC; ΔE = +56 ± 3 kJ/mol, activation energy 240 ± 3 kJ/mol
4. C#C.C=C=NCCSC; ΔE = +96 ± 3 kJ/mol, activation energy 265 ± 3 kJ/mol  (loss of acetylene)
5. C#CN1CCCSCC1; ΔE = -54 ± 3 kJ/mol, activation energy 421 ± 3 kJ/mol

* * *

C=CNOCC.OC1(F)CPC1
1. CCONCCOC1(F)CPC1; ΔE = -51 ± 4 kJ/mol, activation energy 252 ± 4 kJ/mol  (addition)